Lowest calculated barriers found (gas phase, no zero-point energy; products apart; closed-shell steps only)

reaction, barrier, reaction energy (kJ/mol)
C=C(Cl)C(N)(Cl)C(=C)CF>>C=C(Cl)C(=N)C(=C)CF.Cl,102 ± 3,59 ± 3
C=C(Cl)C(N)(Cl)C(=C)CF>>NC1=C(CF)CCC1(Cl)Cl,188 ± 3,-96 ± 3
C=C(Cl)C(N)(Cl)C(=C)CF>>N[C@]1(Cl)/C(=C/F)CC[C@H]1Cl,281 ± 9,-86 ± 3
C=C(Cl)C(N)(Cl)C(=C)CF>>C#CC(N)(Cl)C(=C)CF.Cl,319 ± 3,140 ± 3
C=C(Cl)C(N)(Cl)C(=C)CF>>C=C(Cl)[C@]1(Cl)N[C@]1(C)CF,322 ± 3,40 ± 3
C=C(Cl)C(N)(Cl)C(=C)CF>>C#CCl.C/C(CF)=C(/N)Cl,329 ± 3,179 ± 3
C/C=C(/C)C(N)(O)OC>>C/C=C(/C)C(N)=O.CO,136 ± 3,-20 ± 3
C/C=C(/C)C(N)(O)OC>>C/C=C(/C)C(=O)OC.N,153 ± 3,-39 ± 3
C/C=C(/C)C(N)(O)OC>>C/C=C(/C)C(=N)OC.O,188 ± 3,9 ± 3
C/C=C(/C)C(N)(O)OC>>C/C=C(/C)C(=N)O.CO,195 ± 3,25 ± 3
CO[C@]1(C)[C@@H]2CC[C@@]21O>>C=CC(C)(OC)C(=C)O,182 ± 2,-61 ± 2
CO[C@]1(C)[C@@H]2CC[C@@]21O>>COC1(C)CCCC1=O,258 ± 2,-177 ± 2
CO[C@]1(C)[C@@H]2CC[C@@]21O>>CO[C@H](C)[C@@H]1CCC1=O,290 ± 2,-97 ± 2
CO[C@]1(C)[C@@H]2CC[C@@]21O>>CC[C@@H]1C(=O)[C@]1(C)OC,343 ± 2,1 ± 2
CO[C@]1(C)[C@@H]2CC[C@@]21O>>CO[C@]1(C)C=CC[C@H]1O,419 ± 9,-112 ± 2
C=C1CON=NOO1>>O=NN1CC(=O)CO1,61 ± 9,-279 ± 2
C=C1CON=NOO1>>C=C1COOO1.N#N,62 ± 2,-217 ± 2
CC1=C[C@H]2NO[C@@H]1CO2>>C=O.CC1=CONC=C1,176 ± 3,99 ± 3
CC1=C[C@H]2NO[C@@H]1CO2>>CC1=CC=NOC1CO,187 ± 3,-46 ± 3
CC1=C[C@H]2NO[C@@H]1CO2>>CC1=CCOC=C1.N=O,189 ± 3,120 ± 9
CC1=C[C@H]2NO[C@@H]1CO2>>C[C@H]1C=CNO[C@@H]1C=O,232 ± 3,-24 ± 3
CC1=C[C@H]2NO[C@@H]1CO2>>C[C@]12C=C(N)OC[C@H]1O2,313 ± 3,-130 ± 3
CC1=C[C@H]2NO[C@@H]1CO2>>CC1=C2CO[C@H](NO)[C@@H]12,348 ± 3,203 ± 3
FCC[C@H]1C[C@@H]1F>>FC/C=C/CCF,283 ± 2,-32 ± 2
FCC[C@H]1C[C@@H]1F>>C/C(F)=C/CCF,290 ± 2,-58 ± 2
FCC[C@H]1C[C@@H]1F>>C/C(=C/F)CCF,304 ± 9,-43 ± 2
FCC[C@H]1C[C@@H]1F>>C=C(CF)CCF,315 ± 2,-35 ± 2
COC1=CC(C)NB1>>COC1=CC(C)=[NH+][BH2-]1,329 ± 2,41 ± 2
COC1=CC(C)NB1>>B=NC(C)/C=C/OC,338 ± 2,126 ± 2
COC1=CC(C)NB1>>C=C/C=C(\BN)OC,350 ± 2,37 ± 2
COC1=CC(C)NB1>>C=O.CC1C=CBN1,429 ± 2,59 ± 2
CN([C@H](N)S)[Si@H](C)O>>C[NH+](C(N)[S-])[SiH](C)O,130 ± 2,50 ± 2
CN([C@H](N)S)[Si@H](C)O>>CN[SiH](C)O.NC=S,147 ± 2,24 ± 2
CN([C@H](N)S)[Si@H](C)O>>CN[SiH](C)O.N=CS,262 ± 2,71 ± 2
CN([C@H](N)S)[Si@H](C)O>>C.CN([SiH]=O)C(N)S,283 ± 2,150 ± 2
CCN[C@](C)(CN)[Si@H](N)CO>>C=N.CCN[C@@H](C)[Si@H](N)CO,416 ± 3,122 ± 3
CCN[C@](C)(CN)[Si@H](N)CO>>C.CC/N=C(\CN)[SiH](N)CO,419 ± 3,72 ± 3
CCN[C@](C)(CN)[Si@H](N)CO>>C.C=N[C@](C)(CN)[Si@H](N)CO,456 ± 3,76 ± 3
CC(C)(F)SCCCN>>C=C(C)SCCCN.F,201 ± 3,72 ± 3
CC(C)(F)SCCCN>>C=CCSC(C)(C)F.N,302 ± 3,64 ± 3
CC(C)(F)SCCCN>>C=C(C)F.NCCCS,306 ± 3,105 ± 3
CC(C)(F)SCCCN>>CC(C)=S.NCCCF,337 ± 3,91 ± 3
CC(C)(F)SCCCN>>CC(F)CSCCCN,446 ± 3,15 ± 3
CC(C)(F)SCCCN>>C=N.CCSC(C)(C)F,458 ± 3,92 ± 3
C#CC1(S)OCN=C1Cl>>C#CC(=S)/C(Cl)=N\CO,159 ± 3,46 ± 3
C#CC1(S)OCN=C1Cl>>C#Cc1ocnc1Cl.S,168 ± 3,-11 ± 3
C#CC1(S)OCN=C1Cl>>C#CC(=O)C(S)(Cl)N=C,182 ± 3,31 ± 3
C#CC1(S)OCN=C1Cl>>C#C[C@]12OCN[C@@]1(Cl)S2,251 ± 3,27 ± 3
C#CC1(S)OCN=C1Cl>>C=C1SC12OCN=C2Cl,256 ± 3,-64 ± 3
C#CC1(S)OCN=C1Cl>>C#CC(=S)OC/N=C/Cl,341 ± 3,22 ± 3
CC(=O)C1=NOCC=C1C>>C=C/C(C)=C(\N=O)C(C)=O,133 ± 3,101 ± 3
CC(=O)C1=NOCC=C1C>>CC(=O)C1=C(C)C=CON1,204 ± 3,33 ± 3
CC(=O)C1=NOCC=C1C>>CC(=O)C1=C(C)CC2ON12,277 ± 3,41 ± 3
CC(=O)C1=NOCC=C1C>>CC(=O)C1=NC1(C)/C=C\O,347 ± 9,14 ± 3